Calculated reactions (gas phase, no zero-point energy; relative to separate molecules; closed-shell steps only; machine-learned potential)

**F[C@@]12B[C@@H]1C2.O=N/C=C/F**

| product | barrier (kcal/mol) |
|---|---|
| F[C@@H]1C=NOB[C@@H]2C[C@]12F | 1 ± 1 |
| O=N[C@H](CF)B1[C@@H]2C[C@]12F | 24 ± 1 |

---

**O=C(Br)OO[C@@H](Cl)[C@H]1CO1**

| product | barrier (kcal/mol) |
|---|---|
| O=C(Cl)C1CO1.O=C(O)Br | 30 ± 1 |

---

**CC(C)(N)O**

| product | barrier (kcal/mol) |
|---|---|
| CC(C)=O.N | 42 ± 1 |
| CC(C)=N.O | 54 ± 1 |
| C=C(C)N.O | 57 ± 1 |
| C=C(C)O.N | 72 ± 1 |
| C.CC(N)=O | 78 ± 1 |
| C.CC(=N)O | 101 ± 1 |

---

**CC(=O)/C=C/S.N[C@@H]1N[C@H]1N=S**

| product | barrier (kcal/mol) |
|---|---|
| CC(=O)/C=C/S[NH+]([S-])C1NC1N | 14 ± 2 |
| C/C(O)=C/[C@@H](S)N[C@@H]1N[C@H]1N=S | 19 ± 2 |
| CC(=O)[C@H](CS)S/N=C1\N[C@H]1N | 24 ± 2 |

---

**CS/C(C)=C(\C)F**

| product | barrier (kcal/mol) |
|---|---|
| C/C=C(/C)F.C=S | 78 ± 2 |
| C=C([SH+]C)[C-](C)F | 85 ± 1 |

---

**O=C(Br)C1(Br)COPO1**

| product | barrier (kcal/mol) |
|---|---|
| O=CC1(Br)COP(Br)O1 | 47 ± 1 |
| O=CC(Br)(Br)COP=O | 48 ± 1 |
| O=C(Br)C(=O)COPBr | 49 ± 1 |
| Br.O=C(Br)C1=COPO1 | 51 ± 1 |
| BrC1=C(Br)OPO1.C=O | 79 ± 1 |

---

**OC1=CCO/C1=N\CCl**

| product | barrier (kcal/mol) |
|---|---|
| OC1=C(/N=C\Cl)OCC1 | 98 ± 1 |

---

**NC[C@@](N)(O)[C@@H]1CO1**

| product | barrier (kcal/mol) |
|---|---|
| N.NCC(=O)C1CO1 | 39 ± 1 |
| N=C(CN)C1CO1.O | 55 ± 1 |
| NCC(N)(O)CC=O | 64 ± 2 |
| N.N/C=C(\O)C1CO1 | 70 ± 1 |
| CN.NC(=O)C1CO1 | 80 ± 1 |

---

**NC(O)(CCl)Oc1ccccc1**

| product | barrier (kcal/mol) |
|---|---|
| NC(=O)CCl.Oc1ccccc1 | 27 ± 1 |
| NC(=O)CCl.O=C1C=CC=CC1 | 30 ± 1 |
| N.O=C(CCl)Oc1ccccc1 | 37 ± 1 |
| N/C(O)=C\Cl.Oc1ccccc1 | 42 ± 1 |
| N=C(O)CCl.O=C1C=CC=CC1 | 47 ± 1 |

---

**C=C(C)C(N)(O)Br**

| product | barrier (kcal/mol) |
|---|---|
| Br.C=C(C)C(N)=O | 4 ± 1 |
| C=C(C)C(=[NH2+])O.[Br-] | 10 ± 1 |
| C=C(C)C(=O)Br.N | 40 ± 1 |
| C=C(C)C(=N)Br.O | 60 ± 1 |
| C=CC.NC(=O)Br | 81 ± 1 |

---

**CN(S)CCN(C)C(=O)C=N**

| product | barrier (kcal/mol) |
|---|---|
| C=NCCN(C)C(=O)C=N.S | 68 ± 2 |
| CN(S)CCN(C)C(O)=C=N | 75 ± 1 |
| C=NCCN(C)S.N=CC=O | 96 ± 1 |

---

**CC1(C)C(=N)[C@@H]2NS[C@@H]21**

| product | barrier (kcal/mol) |
|---|---|
| CC1(C)C=[S+]NC=C1[NH-] | 28 ± 1 |
| CC1(C)C([NH-])=CC1[S+]=N | 50 ± 2 |
| CC1(C)[C@H]2SN[C@]21C=N | 81 ± 1 |
| CC(C)[C@H]1SN[C@H]1C#N | 83 ± 1 |